Calculated reaction energies (gas phase, electronic energies; relative to separate molecules; machine-learned potential, ±0.5 kcal/mol)

From C[C@@]12COC[C@@H]1S2

| product | reaction energy (kcal/mol) | kind |
|---|---|---|
| CC1=C(S)COC1 | +2.0 |  |
| C=C1COCC1S | +7.5 |  |
| CC1=COCC1S | +0.6 |  |
| C[C@@]12CO[C@@H](C1)S2 | +9.4 |  |
| CC1(S)C=COC1 | +1.6 |  |
| CC1COCC1=S | +0.8 |  |
| C[C@@H]1CO[C@@H]2S[C@H]12 | -1.0 |  |
| C1OC[C@@H]2SC[C@H]12 | +3.5 |  |

From C/C=C(/N=N\C)OC(C)=O

| product | reaction energy (kcal/mol) | kind |
|---|---|---|
| C=N/N=C(\CC)OC(C)=O | -18.2 | [1,5] hydrogen shift |
| C=N/N=C(/CC)OC(C)=O | -19.5 | [1,5] hydrogen shift |

From C/C(C#CF)=N/S

| product | reaction energy (kcal/mol) | kind |
|---|---|---|
| CC(=C=CF)N=S | +13.9 | [1,5] hydrogen shift |
| CC1=C=C(F)SN1 | -14.5 |  |
| C/C(C#CF)=[NH+]/[S-] | +6.3 | [1,2] hydrogen shift |

From BC=C=CC=C.CPOC#CO

| product | reaction energy (kcal/mol) | kind |
|---|---|---|
| BC=C=CCCC(=C=O)OPC | -54.0 | addition |
| B/C=C/C(C=C)P(C)OC#CO | -36.1 | addition |